Computed reactions, easiest found (gas phase, no zero-point energy; reactants and products apart; closed-shell steps only)

reaction, barrier, reaction energy (kJ/mol)
O=C1NO[C@H]2O[C@@H]12 -> O=C1CONC1=O | 202 ± 2 | -63 ± 2
O=C1NO[C@H]2O[C@@H]12 -> O=COC1NC1=O | 212 ± 9 | -118 ± 2
O=C1NO[C@H]2O[C@@H]12 -> N=C1OC1OC=O | 214 ± 9 | -102 ± 2
O=C1NO[C@H]2O[C@@H]12 -> OC1=NO[C@H]2O[C@@H]12 | 219 ± 2 | 10 ± 2
O=C1NO[C@H]2O[C@@H]12 -> O=C1NOC=CO1 | 230 ± 2 | -56 ± 2
O=C1NO[C@H]2O[C@@H]12 -> O=C1CC(=O)ON1 | 250 ± 9 | -174 ± 2
O=C1NO[C@H]2O[C@@H]12 -> OC1=C2OC2ON1 | 330 ± 2 | 245 ± 2
CC(C)=C[C@](C)(F)[C@H](C)C=N -> C/C=C/NC(C)(C)/C=C(/C)F | 188 ± 3 | 38 ± 3
CC(C)=C[C@](C)(F)[C@H](C)C=N -> CC(C)=C/C(C)=C(\C)C=N.F | 247 ± 3 | 35 ± 3
CC(C)=C[C@](C)(F)[C@H](C)C=N -> C/C(F)=C/C(C)C.CC=C=N | 313 ± 3 | 136 ± 3
CC(C)=C[C@](C)(F)[C@H](C)C=N -> C=CC(C)(F)C=C(C)C.C=N | 349 ± 9 | 128 ± 3
CC(C)=C[C@](C)(F)[C@H](C)C=N -> C#N.CCC(C)(F)C=C(C)C | 436 ± 9 | 36 ± 3
O=C1OC2=C[C@H]2[C@H]1Cl -> O=C1O[C]C=CC1Cl | 49 ± 2 | -32 ± 2
CCC(=C=NO)CC -> CCC(O)(C#N)CC | 128 ± 9 | -244 ± 2
CCC(=C=NO)CC -> CCC(=CN=O)CC | 246 ± 2 | -14 ± 2
C#C[S+]1[BH2-]C1P.C[C@]12O[C@H]1C2=S -> CC1(/C=[C-]\[S+]2[BH2-]C2P)[O+]=CC1=S | 30 ± 4 | -112 ± 9
C=C=C1CC1(C)CC -> CC#CC/C(C)=C\C | 167 ± 1 | -71 ± 1
C=C=C1CC1(C)CC -> C=C(CC)CC#CC | 172 ± 1 | -67 ± 1
C=C=C1CC1(C)CC -> C=C=CCC(=C)CC | 252 ± 1 | -54 ± 1